Calculated reactions (gas phase, no zero-point energy; reactants and products apart)

O=[N+:1](/C=C/C1CCC1)[O-:2].[PH3:3]>>O=[N:1]/C=C/C1CCC1.[O:2]=[PH3:3]
broken N1-O2; formed O2-P3
Ea = 42 ± 1 kcal/mol, energy change -21 ± 1 kcal/mol

---

CN(N)C(O)(OCO)C(=[NH:1])[OH:2]>>CN(N)C(O)(OCO)C([NH2:1])=[O:2]
broken O2-H3; formed N1-H3
Ea = 35 ± 1 kcal/mol, energy change -17 ± 1 kcal/mol

CN(N)[C:1](C(=N)O)([OH:2])[O:3]CO>>CN(N)[C:1](C(=N)O)=[O:2].OC[OH:3]
broken C1-O3, O2-H4; formed O3-H4
Ea = 36 ± 1 kcal/mol, energy change -1 ± 1 kcal/mol

CN(N)C(O)(C(=N)O)[O:1][CH2:2][OH:3]>>CN(N)C(O)(C(=N)O)[OH:1].[CH2:2]=[O:3]
broken O1-C2, O3-H4; formed O1-H4
Ea = 53 ± 1 kcal/mol, energy change 15 ± 1 kcal/mol

CN(N)C(O)(OCO)[C:1](=[NH:2])[OH:3]>>CN(N)C(O)(OCO)[C:1]#[N:2].[OH2:3]
broken C1-O3, N2-H4; formed O3-H4
Ea = 61 ± 1 kcal/mol, energy change 10 ± 1 kcal/mol

CN(N)C(O)(OC[OH:1])[C:2](=N)[OH:3]>>CN(N)C1(O)OC[O:1][C:2]1=N.[OH2:3]
broken O1-H4, C2-O3; formed O1-C2, O3-H4
Ea = 64 ± 1 kcal/mol, energy change 5 ± 1 kcal/mol

CN(C(O)(OCO)[C:2](=N)[OH:3])[NH2:1]>>CN1C(O)(OCO)[C:2](=N)[NH:1]1.[OH2:3]
broken N1-H4, C2-O3; formed N1-C2, O3-H4
Ea = 68 ± 1 kcal/mol, energy change 21 ± 1 kcal/mol

---

C/C=N\[NH:1][CH:2](C)[F:3]>>C/C=N\[N:1]=[CH:2]\C.[FH:3]
broken N1-H4, C2-F3; formed F3-H4
Ea = 42 ± 1 kcal/mol, energy change 11 ± 1 kcal/mol

C/C=N\[NH:1][CH:2](F)[CH3:3]>>C/C=N\[N:1]=[CH:2]\F.[CH4:3]
broken N1-H4, C2-C3; formed C3-H4
Ea = 96 ± 2 kcal/mol, energy change 18 ± 1 kcal/mol